Retro-[4+2] cycloaddition, calculated (electronic energies, gas phase; products apart; closed-shell steps only; from a machine-learned potential)

barrier, reaction energy in kJ/mol
CN1OCN2NC2=C1C(=O)F → C/N=C(/C(=O)F)C1=NN1.C=O: 107 ± 4, -38 ± 3
CCC12C=C1CCN2 → C=C1C=C1CC.C=N: 143 ± 2, 83 ± 2
CNC1=C=C(Cl)CCO1 → C=C.CNC(=O)C#CCl: 175 ± 3, 44 ± 3
O=C=C1SCSC(=O)S1 → C=[S+]C([S-])=C=O.O=C=S: 243 ± 9, 121 ± 3
CC(=O)C1=CNN=CC1 → C#N.C=C(C=N)C(C)=O: 188 ± 3, 69 ± 3
CC1=C(O)C(F)OCC1 → C=C(C)/C(O)=C/F.C=O: 255 ± 3, 163 ± 3
NCCC1OC(F)=C=CS1 → FC#CC=S.NCCC=O: 178 ± 3, 107 ± 3
CC1=COCC(N)O1 → C=CN.CC(=O)C=O: 208 ± 2, 64 ± 2
CC1=C(Cl)CC(C)(C)CN1 → C=C(C)C.C=C(Cl)C(C)=N: 266 ± 3, 152 ± 3
CC1=C2CCC2OCN1 → C=O.CC(=N)C1=CCC1: 164 ± 3, 95 ± 3